Dissociation, calculated barrier and reaction energy (gas phase, no zero-point energy; products in contact; closed-shell steps only)

barrier, reaction energy in kJ/mol
C=C(Cl)C(N)(Br)CC>>C=C(Cl)C(=[NH2+])CC.[Br-]  77 ± 2  22 ± 2
C#CSC(C)NC>>C#C[S-].C/C=[NH+]\C  111 ± 2  83 ± 2
C=C=NSC(C)NC>>C/C=[NH+]/C.C=C=N[S-]  134 ± 2  127 ± 2
O=NC(=C=NCO)N=C=CS>>N#CC=[SH+].[O-]N=C=C=NCO  175 ± 9  119 ± 9
NNCNCC=O>>C=[NH+]CC=O.[NH-]N  274 ± 9  259 ± 9